Calculated reactions, lowest barriers found (gas phase, electronic energies; from a machine-learned potential, ±0.5 kcal/mol)

product, barrier, reaction energy (kcal/mol)

Start: CC[C@@]12C[C@]1(N)O2
C=C(N)C(=O)CC	9.6	-60.2
C=C(CC)C(N)=O	16.4	-70.1